Calculated reaction path (gas phase, electronic energies; from a machine-learned potential, ±0.5 kcal/mol)

S=CCC1CC1 → S/C=C/C1CC1

Reactant (Å):
C -0.21 1.54 0.83
C 0.93 0.59 0.65
S -0.44 2.90 -0.01
C 0.54 -0.69 -0.07
C -0.28 -0.64 -1.33
C -0.87 -1.22 -0.07
H -0.94 1.26 1.58
H 1.30 0.33 1.64
H 1.73 1.09 0.10
H 1.32 -1.44 -0.05
H -0.02 -1.32 -2.12
H -0.64 0.32 -1.65
H -1.64 -0.64 0.42
H -1.00 -2.29 -0.01

Transition state (Å), 50.5 kcal/mol above it:
C -0.05 1.63 0.64
C 0.88 0.68 0.11
S 0.19 3.34 0.79
C 0.58 -0.71 -0.20
C -0.49 -0.99 -1.26
C -0.73 -1.37 0.16
H -1.06 1.26 0.77
H 0.55 1.40 1.61
H 1.90 1.03 -0.01
H 1.44 -1.37 -0.24
H -0.28 -1.77 -1.97
H -1.01 -0.13 -1.65
H -1.45 -0.79 0.72
H -0.68 -2.41 0.43

Product (Å), at -0.8 kcal/mol:
C 0.20 1.26 0.98
C 0.86 0.58 0.05
S 0.55 2.95 1.33
C 0.51 -0.79 -0.39
C -0.46 -0.99 -1.53
C -0.84 -1.40 -0.13
H -0.63 0.82 1.52
H 0.17 2.93 2.61
H 1.69 1.05 -0.46
H 1.34 -1.49 -0.38
H -0.25 -1.77 -2.25
H -0.93 -0.11 -1.93
H -1.58 -0.79 0.38
H -0.88 -2.45 0.10

Changing bonds at start, saddle and product (Å; atoms numbered as listed): C2–H8 1.09, 1.70, 3.55; S3–H8 3.52, 2.14, 1.34


[SiH3][C@@H]1C=C2N[C@H]2S1 → [NH-]C1=CC([SiH3])[S+]=C1 (ring opening)

Reactant (Å):
Si 0.94 -1.75 -0.66
C -0.07 -0.22 -1.08
C 0.48 1.10 -0.56
C -0.02 1.35 0.65
N -1.06 2.07 1.29
C -1.09 0.54 1.17
S -1.75 -0.33 -0.25
H 2.30 -1.63 -1.25
H 0.29 -2.96 -1.19
H 1.05 -1.84 0.80
H -0.25 -0.15 -2.16
H 1.03 1.78 -1.19
H -0.86 2.28 2.27
H -0.98 -0.00 2.10

Transition state (Å), 4.6 kcal/mol above it:
Si 1.01 -1.77 -0.75
C -0.09 -0.27 -1.06
C 0.45 1.03 -0.48
C -0.13 1.30 0.70
N -0.86 2.33 1.28
C -1.17 0.44 1.15
S -1.72 -0.51 -0.18
H 2.32 -1.54 -1.40
H 0.40 -2.99 -1.30
H 1.18 -1.90 0.71
H -0.32 -0.14 -2.12
H 1.01 1.73 -1.09
H -0.71 2.35 2.29
H -1.34 0.18 2.18

Product (Å), at -22.3 kcal/mol:
Si 1.06 -1.65 -0.86
C -0.28 -0.30 -1.04
C 0.24 0.92 -0.46
C -0.32 1.32 0.81
N 0.07 2.35 1.50
C -1.35 0.34 1.12
S -1.64 -0.86 -0.03
H 2.25 -1.19 -1.60
H 0.58 -2.91 -1.45
H 1.34 -1.79 0.58
H -0.57 -0.24 -2.09
H 1.03 1.49 -0.93
H -0.48 2.44 2.35
H -1.93 0.33 2.03

Changing bonds at start, saddle and product (Å; atoms numbered as listed): N5–C6 1.54, 1.92, 2.49